Isomers, calculated energies in eV (electronic energies, gas phase; best shapes found; from a machine-learned potential, ±0.03 eV)

| isomer | energy |
|---|---|
| C=CC(=O)OC(=O)OC#CCl | 0.00 |
| O=C=CCOC(=O)OC#CCl | 0.40 |
| C=C=C(O)OC(=O)OC#CCl | 1.53 |

| isomer | energy |
|---|---|
| N=CCSC=C=CBr | 0.00 |
| NC(C=S)C=C=CBr | 0.19 |
| N[C@@H]1CS[C@@H]1C#CBr | 0.27 |